Computed reactions and barriers (gas phase, electronic energies; relative to separate molecules)

FC[SiH3:1].[O+](=[O:2])[O-:3]>>FC[SiH2:1][O:3]O[OH:2]
broken Si1-H4; formed Si1-O3, H4-O2
barrier 66 ± 2 kJ/mol   reaction energy -326 ± 2 kJ/mol

F[CH2:1][SiH3].[O+](=[O:2])[O-:3]>>F[CH:1]([SiH3])[O:2]O[OH:3]
broken C1-H4; formed C1-O2, H4-O3
barrier 106 ± 9 kJ/mol   reaction energy -211 ± 2 kJ/mol


N[C:2](N)=C(Cl)[CH3:1].O1SS[C:4]1=[S:3]>>N[C:2](N)(C(Cl)=[CH2:1])[S:3][CH:4]1OSS1
broken C1-H5; formed C2-S3, H5-C4
barrier 128 ± 3 kJ/mol   reaction energy 39 ± 3 kJ/mol

C[C:1](Cl)=C(N)[NH2:2].O1SS[C:4]1=[S:3]>>C[C@@:1](Cl)(C(N)=[NH:2])[S:3][C@@H:4]1OSS1
broken N2-H5; formed C1-S3, H5-C4
barrier 135 ± 3 kJ/mol   reaction energy -19 ± 3 kJ/mol

CC(Cl)=C(N)[NH2:1].O1SS[C:3]1=[S:2]>>C/C(Cl)=C(/N)[NH:1][C:3]1([SH:2])OSS1
broken N1-H4; formed N1-C3, H4-S2
barrier 147 ± 4 kJ/mol   reaction energy -4 ± 3 kJ/mol


C=C[OH:3].C[C:1](OC(=O)CB(O)O)=[O:2]>>C=C[O:3][C:1](C)(OC(=O)CB(O)O)[OH:2]
broken O3-H4; formed C1-O3, O2-H4
barrier 162 ± 4 kJ/mol   reaction energy -37 ± 4 kJ/mol

C[C:3](=O)[O:2]C(CB(O)O)=[O:1].O[CH:5]=[CH2:4]>>C[C:3](=O)[CH:5](O)[CH2:4][O:1]C(CB(O)O)=[O:2]
broken O2-C3; formed O1-C4, C3-C5
barrier 191 ± 4 kJ/mol   reaction energy -73 ± 4 kJ/mol

O=C(O[C:1](CB(O)O)=[O:2])[CH3:3].O[CH:5]=[CH2:4]>>O=C1O[C@:1](CB(O)O)([OH:2])[CH2:4][C@@H:5](O)[CH2:3]1
broken C3-H6; formed C1-C4, O2-H6, C3-C5
barrier 239 ± 4 kJ/mol   reaction energy -108 ± 4 kJ/mol


CC(=[O:1])[O:2][C:3](C)=O.[CH2:4]=[PH:5]>>CC([O:1][PH:5][CH2:4][C:3](C)=O)=[O:2]
broken O2-C3; formed O1-P5, C3-C4
barrier 106 ± 3 kJ/mol   reaction energy -152 ± 3 kJ/mol

CC(=O)OC(=[O:1])[CH3:2].[CH2:3]=[PH:4]>>CC(=O)OC([O:1][PH:4][CH3:3])=[CH2:2]
broken C2-H5; formed O1-P4, H5-C3
barrier 111 ± 3 kJ/mol   reaction energy -64 ± 3 kJ/mol

CC([O:2][C:1](C)=O)=[O:3].[CH2:4]=[PH:5]>>CC(=[O:2])[O:3][CH2:4][PH:5][C:1](C)=O
broken C1-O2; formed C1-P5, O3-C4
barrier 157 ± 3 kJ/mol   reaction energy -69 ± 3 kJ/mol

CC(=O)OC([CH3:1])=[O:2].[CH2:3]=[PH:4]>>CC(=O)OC(=[CH2:1])[O:2][CH2:3][PH2:4]
broken C1-H5; formed O2-C3, H5-P4
barrier 160 ± 3 kJ/mol   reaction energy 30 ± 3 kJ/mol

C=[PH:3].CC(=O)O[C:1](C)=[O:2]>>C=[P:3][C:1](C)(OC(C)=O)[OH:2]
broken P3-H4; formed C1-P3, O2-H4
barrier 191 ± 3 kJ/mol   reaction energy -45 ± 3 kJ/mol